Isomers, calculated energies in kJ/mol (gas phase, no zero-point energy; best shapes found)

CSC1CC=CO1  0
CS/C=C/CC=O  12 ± 2
CS/C=C/C=C/O  26 ± 2
CS[C@H]1O[C@H]2C[C@H]21  141 ± 2
CS[C][C@H]1C[C@H]1O  229 ± 2
C/[S+]=C/C=C\C[O-]  241 ± 2

C/C=C(/CCCC)C(=O)Cl  0
CCC(=O)C1(C(C)Cl)CC1  32 ± 3
CCCCC(=C=O)C(C)Cl  41 ± 3
CCCC[C@H]1C(=O)C[C@H]1Cl  41 ± 3

C=CC=C=CC=O  0
C#C/C=C/CC=O  25 ± 1
C#CC(C=C)C=O  42 ± 1
C1=C=COCCC=1  159 ± 1
C1=CO[C@H]2C[C@H]2C=1  179 ± 1

C=C(N=O)/C(CN)=N\O  0
C/C(=N/O)C1(N=O)CN1  21 ± 9
C/C(N=O)=C(/CN)N=O  38 ± 9
C[C@H](N=O)[C@@]1(N=O)CN1  89 ± 9

C=CC/C=C\C=O  0
C#CCCC(C)=O  19 ± 1
C=C=CCC(C)=O  21 ± 1
C=CCC=C=CO  97 ± 1
CC1CC=C=CO1  141 ± 1

CC[C@H]1CCC[C@@H]1C(C)=N  0
C=CCC(CC)CC(C)=N  72 ± 3
C=CCC(/C=C(/C)N)CC  76 ± 3
C=CCC(C)(N)/C=C\CC  111 ± 3